Isomers, calculated energies in kcal/mol (gas phase, no zero-point energy; best shapes found; from a machine-learned potential)

C[C@H]1OCC2=CCOB[C@@H]21 ≈ CCOCC1=CBOC=C1 < C[C@H]1OCC2=CCOB[C@H]21 < B1CC2=CC(CCOC2)O1 < CCO/C=C1/[C@@H]2BOC[C@H]12 < CCOCC1=CCOB=C1
0.0, 0.0, 1.0 ± 0.7, 29.8 ± 0.7, 34.7 ± 0.7, 59.5 ± 0.7

O=C1COC(=O)C1CO < O=C1COC(O)=C1CO < OCc1c(O)coc1O < O=C=C(CO)C(=O)CO < O=C(O)/C(CO)=C1\CO1 < OC1=C2COC2(O)CO1
0.0, 6.2 ± 0.4, 21.0 ± 0.4, 23.2 ± 0.4, 33.1 ± 0.4, 52.8 ± 0.4